Lowest calculated barriers found (gas phase, no zero-point energy; reactants and products apart; from a machine-learned potential)

Start: C=C(C)C1(C)CN1O
→ CC(C)=C(C)CN=O: barrier 1.12 ± 0.02 eV, energy change -0.27 ± 0.02 eV
→ C=C(C)C(=C)CNO: barrier 2.19 ± 0.02 eV, energy change -0.37 ± 0.02 eV
→ CC1(C)ON2CC21C: barrier 2.62 ± 0.03 eV, energy change 0.05 ± 0.02 eV

---

Start: CB1C=C(O)C1.Cl[C@]1(Br)[C@@H]2CN21
→ CB1CC(O)=CC[C@@H]2N1[C@@]2(Cl)Br: barrier 1.02 ± 0.04 eV, energy change -3.45 ± 0.04 eV

---

Start: CCCC1=CC(OC)C1
→ C=C(/C=C/OC)CCC: barrier 1.21 ± 0.02 eV, energy change -0.51 ± 0.02 eV  (ring opening)
→ C=O.CCCC1C=CC1: barrier 2.29 ± 0.02 eV, energy change 0.61 ± 0.02 eV  (loss of formaldehyde)
→ CCCC1=CC=C1.CO: barrier 3.55 ± 0.02 eV, energy change 2.29 ± 0.02 eV  (loss of methanol)